Computed reactions, easiest found (gas phase, electronic energies; relative to separate molecules; products apart, ions in contact; closed-shell steps only)

CC(C)[C@@H](C)[C@@]1([SiH3])SC1=O

| product | barrier (kcal/mol) | reaction energy (kcal/mol) |
|---|---|---|
| CC(C)C(C)C(=C=O)S[SiH3] | 22.0 ± 0.7 | -9.2 ± 0.7 |
| CC(C)C(C)C([SiH3])=S.[C-]#[O+] | 33.7 ± 0.7 | 5.5 ± 0.7 |
| CC(C)C(C)C(=[SiH2])C(=O)S | 50.1 ± 2.1 | 11.2 ± 0.7 |
| CC(C)C(C)C(=O)C([SiH3])=S | 53.7 ± 0.7 | 1.3 ± 0.7 |
| C/C(=C(\[SiH3])C(O)=S)C(C)C | 56.6 ± 0.7 | -4.2 ± 0.7 |
| CC(C)C(C)C(=[SiH2])C(O)=S | 62.8 ± 0.7 | 18.6 ± 0.7 |

---

COC[O+](C)CCCl

| product | barrier (kcal/mol) | reaction energy (kcal/mol) |
|---|---|---|
| C=O.C[O+](C)CCCl | 60.1 ± 0.6 | 8.1 ± 0.6 |

---

C=CS[C@@](O)(CN)[C@@H](C)Cl

| product | barrier (kcal/mol) | reaction energy (kcal/mol) |
|---|---|---|
| CC(Cl)C(=O)CN.CC=S | 34.8 ± 0.7 | 12.1 ± 0.7 |
| C/C(Cl)=C(\O)CN.CC=S | 44.0 ± 0.7 | 18.7 ± 0.7 |
| CC(Cl)/C(O)=C/N.CC=S | 45.9 ± 0.7 | 16.3 ± 0.7 |
| CC(Cl)/C(O)=C\N.CC=S | 50.1 ± 0.7 | 21.4 ± 0.7 |
| C=CS.CC(Cl)C(=O)CN | 51.6 ± 0.7 | 14.8 ± 0.7 |
| C=CSC(=O)C(C)Cl.CN | 92.5 ± 0.7 | 11.2 ± 0.7 |

---

C/[O+]=C/C=O

| product | barrier (kcal/mol) | reaction energy (kcal/mol) |
|---|---|---|
| COCC#[O+] | 30.5 ± 0.2 | -8.7 ± 0.2 |
| C[O+]=C=CO | 53.5 ± 0.2 | 22.9 ± 0.2 |
| C=[O+]C.[C-]#[O+] | 54.6 ± 0.2 | -10.1 ± 0.2 |
| [CH]O/C=[O+]/C | 59.2 ± 0.2 | 54.8 ± 0.2 |

---

COCN=C=N.CSC1(S)C=C1

| product | barrier (kcal/mol) | reaction energy (kcal/mol) |
|---|---|---|
| CO/C=N/C(=N)[C@@H]1C[C@]1(S)SC | 29.8 ± 0.8 | -60.8 ± 0.8 |
| COC[C@@H]1[C@@H](NC#N)[C@@]1(S)SC | 54.4 ± 0.9 | -50.5 ± 0.8 |

---

CC[C@@]1(C)OC[C@H]1SF

| product | barrier (kcal/mol) | reaction energy (kcal/mol) |
|---|---|---|
| CCC1(C)OCC1=S.F | 53.4 ± 0.6 | -5.0 ± 0.6 |
| C=O.CC/C(C)=C\SF | 56.2 ± 0.6 | 12.0 ± 0.6 |
| C=C(CC)C(CO)SF | 60.4 ± 0.6 | -3.9 ± 0.6 |

---

C#CN1CC1(CNN)NC

| product | barrier (kcal/mol) | reaction energy (kcal/mol) |
|---|---|---|
| C=C=NC/C(CNN)=N\C | 21.0 ± 0.7 | -30.8 ± 0.8 |
| C=C=NC/C(=C\NN)NC | 22.2 ± 0.8 | -28.1 ± 0.7 |
| C#CNC/C(CNN)=N/C | 25.5 ± 0.7 | -16.2 ± 0.7 |
| C#CN1CC1(C=N)NC.N | 68.4 ± 0.7 | -14.1 ± 0.7 |

---

CC(C)=C(O)C(O)S

| product | barrier (kcal/mol) | reaction energy (kcal/mol) |
|---|---|---|
| CC(C)=C(O)C=O.S | 38.0 ± 0.6 | 3.7 ± 0.6 |
| CC(C)=C(O)C=S.O | 39.9 ± 0.6 | 1.6 ± 0.6 |
| CC(C)[C@@]1(O)S[C@H]1O | 44.8 ± 0.6 | -1.9 ± 0.6 |
| CC(C)C(=O)C=O.S | 48.3 ± 0.6 | 4.6 ± 0.6 |
| C=C(C)/C(O)=C\O.S | 53.4 ± 0.6 | 22.2 ± 0.6 |
| C=C(C)/C(O)=C/S.O | 66.4 ± 0.6 | 6.1 ± 0.6 |

---

CC1(CO)CN1CC=N

| product | barrier (kcal/mol) | reaction energy (kcal/mol) |
|---|---|---|
| [CH2-]/[N+](CC=N)=C(/C)CO | 47.2 ± 0.7 | 26.9 ± 0.6 |
| C/C(=C\O)CNCC=N | 69.2 ± 0.6 | -9.8 ± 0.6 |
| CC1(CO)CNCC=N1 | 69.8 ± 0.6 | -26.3 ± 0.6 |
| CC(C)(CO)/N=C/C=N | 70.3 ± 2.1 | -19.8 ± 0.6 |
| N[C@@H]1CN2C[C@]2(CO)C1 | 87.6 ± 0.6 | -10.9 ± 0.6 |

---

C=NC(O)CNC

| product | barrier (kcal/mol) | reaction energy (kcal/mol) |
|---|---|---|
| CN1CNC(O)C1 | 47.8 ± 0.5 | -9.5 ± 0.5 |
| C=N.CNCC=O | 47.8 ± 0.5 | 18.1 ± 0.5 |
| C/N=C\O.C=NC | 51.8 ± 0.5 | 15.1 ± 0.5 |
| C=N.CN/C=C\O | 69.4 ± 0.5 | 22.0 ± 0.5 |
| C=N/C=C/NC.O | 69.8 ± 0.5 | 10.0 ± 0.5 |
| C=NC(CN)OC | 80.7 ± 0.5 | 5.3 ± 0.5 |
| C=NC=O.CNC | 94.5 ± 0.6 | 16.0 ± 0.5 |

---

C=C/C=N\C(=O)C(O)=C=CN

| product | barrier (kcal/mol) | reaction energy (kcal/mol) |
|---|---|---|
| C=C/C=N\C1(O)C(=O)/C1=C\N | 43.1 ± 0.8 | 26.9 ± 0.8 |
| [NH2+]=CC1=C(O)C([O-])=NC=CC1 | 44.9 ± 2.1 | 2.7 ± 0.8 |
| C=C/C=N\C(=O)C([O-])=C=C[NH3+] | 45.6 ± 0.8 | 42.2 ± 0.8 |
| C=C/C=N\C1(O)NC=C=C1O | 67.9 ± 0.8 | 35.3 ± 0.8 |
| C=C1CN=C(C(O)=C=CN)O1 | 76.7 ± 0.8 | -2.4 ± 0.8 |

---

CB1CC1N

| product | barrier (kcal/mol) | reaction energy (kcal/mol) |
|---|---|---|
| C=C(N)BC | 16.3 ± 0.4 | -19.7 ± 0.4 |
| CBCC=N | 31.9 ± 0.4 | -18.3 ± 0.3 |
| CB1C=C1.N | 46.5 ± 0.4 | -0.7 ± 0.3 |
| C=[BH-]CC=[NH2+] | 46.8 ± 0.4 | 8.4 ± 0.4 |